Loss of hydrogen bromide: 12 computed examples (gas phase, electronic energies; products apart; closed-shell steps only; from a machine-learned potential)

(reaction energy, barrier; kJ/mol)
- CCOC#COC(N)Br → Br.CCOC#COC=N: 50 ± 3, 74 ± 3
- C/N=N/C1(Br)CCN1 → Br.C/N=N/C1=NCC1: 79 ± 3, 91 ± 2
- CON([C@@H](C)Br)[C@@H](C)SC → Br.C=CN(OC)C(C)SC: 77 ± 3, 106 ± 3
- C/N=N/C1(Br)CCN1 → Br.C/N=N/C1=CCN1: 116 ± 2, 127 ± 2
- CC1=C=C(N)C(Br)=C1 → Br.C#CC(=N)C#CC: 36 ± 9, 129 ± 9
- CC(CS)C(=S)Br → Br.CC1CSC1=S: 29 ± 2, 150 ± 2
- CC1(Br)SC=C1N(N)S → Br.CC1=C(C=S)N(S)N1: 79 ± 3, 204 ± 3
- CCC(Br)CB(C)N=O → Br.C/C=C/CB(C)N=O: 90 ± 9, 209 ± 9
- NOCC(Br)CO → Br.NO/C=C/CO: 88 ± 2, 220 ± 2
- NOCC(Br)CO → Br.NOCCC=O: 42 ± 2, 224 ± 2
- CCC(Br)CN(C)CC → Br.CC/C=C/N(C)CC: 70 ± 3, 225 ± 3
- C[C@@](F)(Br)[C@@H](NC=O)N1CC1 → Br.C/C(F)=C(\NC=O)N1CC1: 96 ± 3, 259 ± 3